Calculated start, saddle point and product (electronic energies, gas phase; ±2 kJ/mol)

C[Si]1(C)CCON1 → C=C.C[Si]1(C)NO1 (loss of ethylene)

Reactant (Å):
C 2.14 0.44 0.24
Si 0.30 0.24 0.31
C -0.33 0.63 2.03
C -0.40 -1.38 -0.34
C -1.24 -0.89 -1.53
O -1.68 0.44 -1.28
N -0.44 1.17 -0.98
H 2.63 -0.19 0.99
H 2.53 0.17 -0.74
H 2.43 1.47 0.45
H 0.05 -0.10 2.75
H -1.42 0.59 2.05
H -0.01 1.62 2.35
H 0.35 -2.10 -0.65
H -1.03 -1.85 0.41
H -0.64 -0.90 -2.45
H -2.15 -1.46 -1.68
H -0.75 2.12 -0.87

Transition state (Å), 220 kJ/mol above it:
C 1.90 0.30 0.25
Si 0.04 0.47 0.13
C -0.57 0.80 1.86
C -0.13 -1.68 -0.38
C -1.02 -1.31 -1.38
O -1.40 0.59 -0.87
N -0.25 1.56 -1.20
H 2.20 -0.46 0.97
H 2.34 0.05 -0.72
H 2.33 1.26 0.57
H -0.36 -0.06 2.50
H -1.64 1.00 1.89
H -0.04 1.65 2.29
H 0.88 -1.92 -0.65
H -0.52 -2.16 0.51
H -0.68 -1.09 -2.37
H -2.09 -1.45 -1.27
H -0.67 2.47 -1.08

Product (Å), at +81 kJ/mol:
C 1.88 0.65 -0.30
Si 0.12 1.17 -0.13
C -0.55 1.06 1.58
C -0.13 -2.59 0.20
C -0.96 -2.02 -0.67
O -0.91 0.92 -1.38
N -0.38 2.42 -1.22
H 2.01 -0.38 0.05
H 2.18 0.72 -1.34
H 2.53 1.29 0.30
H -0.50 0.03 1.94
H -1.59 1.38 1.61
H 0.02 1.68 2.27
H 0.89 -2.83 -0.06
H -0.44 -2.85 1.20
H -0.64 -1.76 -1.67
H -1.98 -1.79 -0.40
H -1.22 2.90 -0.92

Changing bonds at start, saddle and product (Å; atoms numbered as listed): Si2–C4 1.88, 2.22, 3.79; C5–O6 1.42, 2.01, 3.02; Si2–O6 2.55, 1.76, 1.64